Calculated reactions, lowest barriers found (electronic energies, gas phase; reactants and products apart; closed-shell steps only; from a machine-learned potential)

Reactant: CN[C@H](C=O)O[C@H](C)N
Product: CC=N.CNC(O)C=O
Barrier: 214 ± 3 kJ/mol
Reaction energy: +52 ± 3 kJ/mol


Reactant: CC1=C(N)CC(=O)C1
Product: C=C(C)/C(N)=C\C=O
Barrier: 297 ± 2 kJ/mol
Reaction energy: +77 ± 2 kJ/mol

Reactant: CC1=C(N)CC(=O)C1
Product: C=C1C[C@]2(O)C[C@]12N
Barrier: 300 ± 2 kJ/mol
Reaction energy: +213 ± 2 kJ/mol

Reactant: CC1=C(N)CC(=O)C1
Product: CC1CC(=O)CC1=N
Barrier: 317 ± 2 kJ/mol
Reaction energy: +5 ± 2 kJ/mol


Reactant: C[C@H](F)[C@]12[BH2-][O+]1C2
Product: C[C@H](F)[C@H]1BOC1
Barrier: 103 ± 2 kJ/mol
Reaction energy: -209 ± 2 kJ/mol


Reactant: CC(C)=C(F)OCCN
Product: C=CN.CC(C)C(=O)F
Barrier: 164 ± 3 kJ/mol
Reaction energy: -52 ± 3 kJ/mol

Reactant: CC(C)=C(F)OCCN
Product: CC(C)(CCN)C(=O)F
Barrier: 212 ± 9 kJ/mol
Reaction energy: -132 ± 3 kJ/mol

Reactant: CC(C)=C(F)OCCN
Product: C=CN.CC(C)=C(O)F
Barrier: 290 ± 3 kJ/mol
Reaction energy: +45 ± 3 kJ/mol


Reactant: C=COC(=O)F.CC1=CCC1Cl
Product: C[C@]1(CCOC(=O)F)C=C[C@H]1Cl
Barrier: 140 ± 4 kJ/mol
Reaction energy: -99 ± 4 kJ/mol

Reactant: C=COC(=O)F.CC1=CCC1Cl
Product: C=C1[C@H](Cl)C[C@H]1[C@@H](C)OC(=O)F
Barrier: 162 ± 4 kJ/mol
Reaction energy: -121 ± 4 kJ/mol

Reactant: C=COC(=O)F.CC1=CCC1Cl
Product: C[C@@]1(CC=O)[C@H](C(=O)F)C[C@H]1Cl
Barrier: 165 ± 4 kJ/mol
Reaction energy: -155 ± 4 kJ/mol

Reactant: C=COC(=O)F.CC1=CCC1Cl
Product: CC1=C(Cl)C[C@H]1[C@H](C)OC(=O)F
Barrier: 168 ± 4 kJ/mol
Reaction energy: -135 ± 4 kJ/mol

Reactant: C=COC(=O)F.CC1=CCC1Cl
Product: C=CO[C@](O)(F)[C@@H]1C[C@@H](Cl)C1=C
Barrier: 193 ± 4 kJ/mol
Reaction energy: -23 ± 4 kJ/mol


Reactant: CC=C=CC(N)(N)N
Product: C#CCC.N=C(N)N
Barrier: 212 ± 2 kJ/mol
Reaction energy: +27 ± 2 kJ/mol

Reactant: CC=C=CC(N)(N)N
Product: C/C=C(/N)C=C(N)N
Barrier: 215 ± 2 kJ/mol
Reaction energy: -92 ± 2 kJ/mol

Reactant: CC=C=CC(N)(N)N
Product: CC=C=CC(=N)N.N
Barrier: 228 ± 2 kJ/mol
Reaction energy: +11 ± 2 kJ/mol

Reactant: CC=C=CC(N)(N)N
Product: CC#CC=C(N)N.N
Barrier: 244 ± 2 kJ/mol
Reaction energy: +21 ± 2 kJ/mol

Reactant: CC=C=CC(N)(N)N
Product: CC=C=[C-]C(N)(N)[NH3+]
Barrier: 254 ± 2 kJ/mol
Reaction energy: +221 ± 2 kJ/mol